Calculated reactions, lowest barriers found (gas phase, electronic energies; products apart; closed-shell steps only)

OC(/C=C\Cl)Oc1ccccc1

| product | barrier (kcal/mol) | reaction energy (kcal/mol) | kind |
|---|---|---|---|
| O=C1C=CC=C[C@@H]1[C@H](Cl)/C=C\O | 39.5 ± 0.9 | 10.6 ± 0.8 | [3,3] sigmatropic shift |
| O=C1C=CC=C[C@@H]1[C@@H](Cl)/C=C\O | 40.8 ± 0.8 | 8.2 ± 0.8 | [3,3] sigmatropic shift |
| O=C/C=C\Cl.O=C1C=CC=CC1 | 45.2 ± 0.8 | 26.7 ± 0.8 |  |
| O=C/C=C\Cl.Oc1ccccc1 | 45.3 ± 0.8 | 7.8 ± 0.8 |  |
| O[C@@H]1OC2=C[C@@H]3C=C[C@H]2[C@H]1[C@@H]3Cl | 60.9 ± 0.8 | 33.3 ± 0.9 |  |
| O=C1C=CC=CC1.OC=C=CCl | 68.1 ± 0.8 | 50.5 ± 0.9 |  |
| ClC=C=COc1ccccc1.O | 74.3 ± 0.8 | 31.5 ± 0.8 | loss of water |
| C=CCl.O=COc1ccccc1 | 79.1 ± 0.8 | 3.4 ± 0.8 |  |
| O[C@@H]1OC2=C[C@H]3C=C[C@@H]2[C@@H](Cl)[C@H]31 | 84.1 ± 0.8 | 68.5 ± 0.9 |  |
| O[C@@H]1OC2=C[C@@H]3C=C[C@H]2[C@H](Cl)[C@@H]31 | 85.4 ± 0.9 | 68.0 ± 0.8 |  |

---

CO/C=C/C(O)CO

| product | barrier (kcal/mol) | reaction energy (kcal/mol) | kind |
|---|---|---|---|
| C=O.COC/C=C\O | 54.2 ± 0.3 | 20.0 ± 0.3 | loss of formaldehyde |
| C=C(O)/C=C/OC.O | 80.0 ± 0.3 | 4.3 ± 0.3 | loss of water |
| COC[C@@H]1O[C@@H]1CO | 82.9 ± 0.4 | 17.1 ± 0.3 |  |

---

Nc1ccc(C(O)/C=C\[SiH3])cc1

| product | barrier (kcal/mol) | reaction energy (kcal/mol) | kind |
|---|---|---|---|
| Nc1ccccc1.O=C/C=C\[SiH3] | 72.2 ± 0.9 | 13.8 ± 0.8 |  |
| N=C1C=CC(C(O)/C=C\[SiH3])=CC1 | 80.9 ± 0.8 | 27.0 ± 0.8 | hydrogen shift |

---

CC(=O)O/C=C\C(O)CO

| product | barrier (kcal/mol) | reaction energy (kcal/mol) | kind |
|---|---|---|---|
| C=O.CC(=O)OC/C=C\O | 50.2 ± 0.4 | 13.7 ± 0.4 | loss of formaldehyde |
| CC(=O)[C@@H](C=O)[C@H](O)CO | 65.5 ± 0.4 | -0.4 ± 0.4 | [1,3] shift of a group |
| C=C=O.O=CCC(O)CO | 65.9 ± 0.4 | 25.7 ± 0.4 | loss of ketene |
| CC(=O)O[C@@H]1C[C@@H](O)CO1 | 71.3 ± 0.4 | -14.7 ± 0.4 |  |
| C=C=O.O/C=C\C(O)CO | 75.6 ± 0.4 | 32.8 ± 0.4 | loss of ketene |
| CC(=O)OC[C@@H]1O[C@H]1CO | 75.8 ± 0.4 | 10.9 ± 0.4 |  |

---

C=CC/C=C/C(O)Oc1ccccc1

| product | barrier (kcal/mol) | reaction energy (kcal/mol) | kind |
|---|---|---|---|
| C=CC/C=C/C=O.Oc1ccccc1 | 48.7 ± 0.6 | 7.5 ± 0.6 |  |

---

CP(C)/C=C/C(O)c1ccccc1

| product | barrier (kcal/mol) | reaction energy (kcal/mol) | kind |
|---|---|---|---|
| CP(C)/C=C/C=O.c1ccccc1 | 85.3 ± 0.9 | 11.4 ± 0.9 |  |